Easiest reactions found, calculated (gas phase, no zero-point energy; relative to the pair in contact; products in contact; ±0.6 kcal/mol)

Reactant: CN(C)/C=C\S(C)(=O)=O.[CH2-]C#N
Product: CN(C)C(C=S(C)(=O)[O-])CC#N
Barrier: 9 kcal/mol
Reaction energy: -20 kcal/mol

---

Reactant: C=[O+]C.N#CCC=C=O
Product: C=[O+]CO/C=C\CC#N
Barrier: 30 kcal/mol
Reaction energy: 1 kcal/mol

Reactant: C=[O+]C.N#CCC=C=O
Product: C.N#CCC=C=[OH+].[C-]#[O+]
Barrier: 70 kcal/mol
Reaction energy: 5 kcal/mol